Computed reactant, transition state and product (gas phase, no zero-point energy; ±6 kJ/mol)

CC(C)C1CN=C(F)N(N)S1 → CC(C)C1CN=C(F)/S1=N\N ([1,2] shift of a group)

Reactant (Å):
C -0.064 -0.693 -2.544
C -0.230 0.478 -1.581
C -1.531 1.217 -1.889
C -0.194 0.020 -0.119
C -0.438 1.163 0.862
N -0.185 0.883 2.265
C 0.488 -0.112 2.614
F 0.646 -0.351 3.922
N 1.080 -1.107 1.861
N 2.073 -1.940 2.413
S 1.431 -0.696 0.222
H 0.872 -1.227 -2.390
H -0.088 -0.340 -3.574
H -0.881 -1.406 -2.413
H 0.603 1.174 -1.723
H -1.564 1.481 -2.945
H -2.392 0.579 -1.678
H -1.637 2.134 -1.313
H -0.931 -0.772 0.040
H -1.482 1.473 0.794
H 0.170 2.022 0.569
H 1.616 -2.678 2.929
H 2.651 -1.412 3.056

Transition state (Å), 292 kJ/mol above it:
C -0.064 -0.791 -2.203
C -0.212 0.508 -1.422
C -1.555 1.155 -1.761
C -0.054 0.258 0.087
C -0.359 1.508 0.914
N -0.296 1.377 2.352
C -0.185 0.329 2.986
F -0.113 0.258 4.303
N 1.212 -1.924 0.861
N 2.273 -2.520 1.498
S 1.616 -0.336 0.480
H 0.876 -1.291 -1.985
H -0.109 -0.592 -3.274
H -0.876 -1.476 -1.953
H 0.588 1.191 -1.727
H -1.678 1.198 -2.842
H -2.379 0.563 -1.357
H -1.644 2.171 -1.381
H -0.709 -0.559 0.403
H -1.364 1.854 0.679
H 0.326 2.312 0.635
H 1.960 -3.379 1.925
H 2.760 -1.925 2.161

Product (Å), at 150 kJ/mol:
C 0.135 -0.997 -1.806
C -0.167 0.405 -1.286
C -1.421 0.963 -1.955
C -0.343 0.425 0.228
C -0.564 1.817 0.833
N -0.076 1.865 2.214
C 0.714 0.917 2.417
F 1.324 0.712 3.565
N 0.653 -1.734 1.560
N 1.829 -2.584 1.423
S 1.094 -0.271 1.102
H 1.065 -1.391 -1.397
H 0.223 -0.981 -2.891
H -0.665 -1.686 -1.536
H 0.677 1.059 -1.528
H -1.308 0.946 -3.038
H -2.291 0.357 -1.699
H -1.624 1.990 -1.656
H -1.146 -0.256 0.530
H -1.617 2.087 0.828
H -0.027 2.574 0.258
H 1.528 -3.372 0.863
H 2.022 -2.954 2.347

Bond lengths, start to saddle to product (Å; atoms in order): C7–N9 1.38, 3.40, 2.79; C7–S11 2.64, 3.16, 1.81